Substitution at nitrogen: 5 computed examples (gas phase, electronic energies; reactants and products apart; machine-learned potential)

(reaction energy; kcal/mol)
- CN.[N-]=[N+]=N → C[NH2+][NH-].N#N: -2.5 ± 0.3
- CC(=O)NCN.[N-]=[N+]=N → CC(=O)NC[NH2+][NH-].N#N: -4.3 ± 0.6
- NCCO.[N-]=[N+]=N → N#N.[NH-][NH2+]CCO: -7.0 ± 0.5
- NCc1ccco1.[N-]=[N+]=N → N#N.[NH-][NH2+]Cc1ccco1: -2.1 ± 0.7
- CN.CN=[N+]=[N-] → C[N-][NH2+]C.N#N: -5.1 ± 0.4